Calculated reactions, lowest barriers found (gas phase, electronic energies; reactants and products apart; closed-shell steps only)

{"reactant": "C=C/C(N)=N\\CC(C)C", "reactions_ev": [{"product": "C=CC(=N)NCC(C)C", "reaction_energy": -0.04, "barrier": 1.97, "error": 0.03, "type": "[1,3] hydrogen shift"}]}

* * *

{"reactant": "C/C(S)=C/P.S=C(Br)N1CN1", "reactions_ev": [{"product": "C=C(S)[C@H](P)[C@](S)(Br)N1CN1", "reaction_energy": -0.56, "barrier": 1.07, "error": 0.03, "type": "addition"}]}

* * *

{"reactant": "C=CC(CCCBr)N(C)N", "reactions_ev": [{"product": "C/C=C/CCCBr.CN=N", "reaction_energy": 0.51, "barrier": 2.02, "error": 0.03}, {"product": "C=CC(CCCBr)N=C.N", "reaction_energy": -0.34, "barrier": 2.96, "error": 0.09, "type": "loss of ammonia"}]}

* * *

{"reactant": "C/C=C(\\C)C(C)(S)Cl", "reactions_ev": [{"product": "C/C=C(\\C)C(C)=S.Cl", "reaction_energy": 0.35, "barrier": 1.5, "error": 0.03, "type": "loss of hydrogen chloride"}, {"product": "C=C(S)/C(C)=C/C.Cl", "reaction_energy": 0.66, "barrier": 1.61, "error": 0.03, "type": "loss of hydrogen chloride"}, {"product": "CC[C@]1(C)S[C@]1(C)Cl", "reaction_energy": -0.23, "barrier": 2.17, "error": 0.03}, {"product": "C=C/C(C)=C(\\C)Cl.S", "reaction_energy": 0.68, "barrier": 2.7, "error": 0.09, "type": "loss of hydrogen sulfide"}]}

* * *

{"reactant": "C=CC(OC)N(C)C=C", "reactions_ev": [{"product": "C/N=C\\CC/C=C/OC", "reaction_energy": -0.13, "barrier": 1.67, "error": 0.03, "type": "[3,3] sigmatropic shift"}, {"product": "C/N=C/CC/C=C/OC", "reaction_energy": -0.28, "barrier": 1.8, "error": 0.03, "type": "[3,3] sigmatropic shift"}, {"product": "C=CN(C)/C=C/C.C=O", "reaction_energy": 0.36, "barrier": 1.9, "error": 0.03, "type": "loss of formaldehyde"}, {"product": "C=C[C-](OC)/[N+](C)=C\\C", "reaction_energy": 1.16, "barrier": 2.09, "error": 0.03, "type": "[1,4] hydrogen shift"}, {"product": "C/C=C/OC.C=C=NC", "reaction_energy": 0.97, "barrier": 2.72, "error": 0.03}, {"product": "C=[C-]C(OC)[NH+](C)C=C", "reaction_energy": 3.31, "barrier": 3.37, "error": 0.03, "type": "[1,3] hydrogen shift"}]}

* * *

{"reactant": "C/C=C(\\C)C(CC)(CC)OC", "reactions_ev": [{"product": "C/C=C(C)/C(=C/C)CC.CO", "reaction_energy": 0.56, "barrier": 2.89, "error": 0.02, "type": "loss of methanol"}, {"product": "CCC1(CC)OC[C@H](C)[C@H]1C", "reaction_energy": -0.96, "barrier": 4.42, "error": 0.02}]}

* * *

{"reactant": "C[BH-](C)/[NH+]=C\\CC(=O)O", "reactions_ev": [{"product": "CBNC(C)CC(=O)O", "reaction_energy": -1.37, "barrier": 1.72, "error": 0.03, "type": "[1,3] shift of a group"}, {"product": "C.CBN=CCC(=O)O", "reaction_energy": -0.08, "barrier": 2.14, "error": 0.03, "type": "loss of methane"}, {"product": "C/C=[NH+]\\[BH-](C)C.O=C=O", "reaction_energy": -0.27, "barrier": 3.27, "error": 0.03, "type": "loss of carbon dioxide"}]}

* * *

{"reactant": "CC[C@]1(O)C[C@@H](C)C[C@@H]1C", "reactions_ev": [{"product": "CCC1=C(C)CC(C)C1.O", "reaction_energy": 0.41, "barrier": 2.83, "error": 0.02, "type": "loss of water"}, {"product": "C/C=C1\\C[C@@H](C)C[C@@H]1C.O", "reaction_energy": 0.54, "barrier": 3.14, "error": 0.02, "type": "loss of water"}, {"product": "CCCC(C)CC(=O)CC", "reaction_energy": 0.1, "barrier": 3.62, "error": 0.02}, {"product": "CC.C[C@@H]1CC(=O)[C@@H](C)C1", "reaction_energy": 0.33, "barrier": 3.88, "error": 0.02, "type": "loss of ethane"}, {"product": "C/C=C(\\O)C(C)CC(C)C", "reaction_energy": 0.5, "barrier": 4.6, "error": 0.02}]}